[R]C1=CCC1 with hydrogen cyanide (addition): calculated barriers for 19 substituents R (gas phase, electronic energies; relative to separate molecules; lowest routes found; ±0.03 eV)

R = 4-chlorophenyl: C#N.Clc1ccc(C2=CCC2)cc1 → N=CC1(c2ccc(Cl)cc2)C=CC1

| R | barrier relative to R = H (eV) | reaction energy (eV) |
|---|---|---|
| H | 0.00 | -0.44 |
| cyclobutyl | +0.02 | -0.36 |
| methylsulfonyl | +0.02 | -0.52 |
| methyl | +0.04 | -0.36 |
| dihydroxyboryl | +0.05 | -0.51 |
| 2-oxopropyl | +0.05 | -0.47 |
| dimethylphosphino | +0.06 | -0.36 |
| tert-butyl | +0.08 | -0.23 |
| acetyl | +0.08 | -0.23 |
| 2-furyl | +0.10 | -0.22 |
| fluoro | +0.11 | -0.34 |
| acetoxy | +0.11 | -0.32 |
| chloro | +0.11 | -0.37 |
| 4-chlorophenyl | +0.12 | -0.18 |
| 4-fluorophenyl | +0.12 | -0.19 |
| 2-hydroxyethyl | +0.14 | -0.42 |
| mercapto | +0.16 | -0.31 |
| 2-thienyl | +0.16 | -0.17 |
| hydroxy | +0.20 | -0.37 |
(R = H: 1.60 eV)